Easiest calculated reactions found for CN(C)/C=C/C#N, by partner (electronic energies, gas phase; relative to separate molecules; closed-shell steps only; machine-learned potential, ±3 kJ/mol)

barrier and reaction energy in kJ/mol
pyridine → CN(C)[C@H]1[C@H](C#N)C2C=CN1C=C2   180   +95
hydrogen chloride → CN(C)C(Cl)CC#N   44   -56
hydrogen sulfide → CN(C)C(S)CC#N   121   -50
hydrogen cyanide → CN(C)C(C#N)CC#N   133   -72
hydrazine → CN(C)C(CC#N)NN   185   -57
1,3-butadiene → CN(C)[C@H]1CC=CC[C@@H]1C#N   111   -136
phosphine → CN(C)/C=C/C(=N)P   205   -22
methanethiol → CSC(CC#N)N(C)C   138   -58
hydroxylamine → CN(C)/C=C/C(=N)NO   224   -49
phosphaethene → CN(C)C1C=C=NPC1   107   +26
nitrone → CN1C[C@H](C#N)[C@@H](N(C)C)O1   45   -100
boron trifluoride → CN(C)[C@H](F)[C@H](C#N)B(F)F   113   +101
phenol → CN(C)/C=C/C(=N)C1C=CC=CC1=O   134   +56